Loss of propene, calculated (electronic energies, gas phase; products apart; closed-shell steps only; ±2 kJ/mol)

(barrier, reaction energy; kJ/mol)
C=CCC(N)O | C=CC.N=CO | 206 | 47
B[C@@]1(F)CC[C@@H]1CC=C | BC1(F)C=CC1.C=CC | 249 | 122
C=C(CCN)OC(C)C | C=C(O)CCN.C=CC | 285 | 78
C=CCC(N)(O)CCC(C)=O | C=CC.CC(=O)CCC(N)=O | 308 | -21
CCCNC#CSBr | C=CC.NC#CSBr | 338 | 83
C=C(C)C(N)(O)Br | C=CC.NC(=O)Br | 338 | 3